Easiest reactions found, calculated (electronic energies, gas phase; products apart; from a machine-learned potential, ±0.7 kcal/mol)

{
  "reactant": "FC(=S)[C@@]12O[C@@H]1S2",
  "reactions_kcal_mol": [
    {
      "product": "O=C(C=S)C(F)=S",
      "barrier": 3.5,
      "reaction_energy": -45.9
    },
    {
      "product": "O=CC(=S)C(F)=S",
      "barrier": 5.2,
      "reaction_energy": -47.5
    }
  ]
}


{
  "reactant": "CC/C(=C\\NO)OC",
  "reactions_kcal_mol": [
    {
      "product": "CCC(O)(C=N)OC",
      "barrier": 36.3,
      "reaction_energy": -44.1,
      "type": "[1,3] shift of a group"
    },
    {
      "product": "C/C=C(/C=N)OC.O",
      "barrier": 38.5,
      "reaction_energy": -24.0,
      "type": "loss of water"
    }
  ]
}


{
  "reactant": "C=CC(C)(CC)N(C)CO",
  "reactions_kcal_mol": [
    {
      "product": "C=CC(C)(CC)NC.C=O",
      "barrier": 38.0,
      "reaction_energy": 17.1,
      "type": "loss of formaldehyde"
    },
    {
      "product": "CC[C@@]1(C)[C@@H](C)OCN1C",
      "barrier": 56.0,
      "reaction_energy": -13.3
    },
    {
      "product": "C/C=C(/C)CC.C=NCO",
      "barrier": 56.4,
      "reaction_energy": 12.8
    },
    {
      "product": "CCC1(C)CCOCN1C",
      "barrier": 68.8,
      "reaction_energy": -12.1
    },
    {
      "product": "CC[C@@]1(C)[C@H](C)[C@H](O)N1C",
      "barrier": 93.5,
      "reaction_energy": -10.4
    }
  ]
}